C=CS(C)=O with 11 partners: lowest computed barriers found (gas phase, electronic energies; relative to separate molecules; products apart, ions in contact; closed-shell steps only; ±2 kJ/mol)

| partner | products | barrier (kJ/mol) | reaction energy (kJ/mol) |
|---|---|---|---|
| hydrazine | C=CNN.CSO | 162 | -31 |
| 1-methoxybutadiene | COC1C=CCCC1S(C)=O | 96 | -173 |
| nitrone | CN1CCC(S(C)=O)O1 | 32 | -140 |
| hydrogen sulfide | C[S+](O)[CH-]CS | 96 | 22 |
| hydrogen bromide | C=C[S+](C)O.[Br-] | -11 | -13 |
| hydroxyborane | CS(=O)CCBO | 71 | -153 |
| 1,3-butadiene | CS(=O)C1CC=CCC1 | 96 | -191 |
| hydrogen cyanide | C[S+](O)[CH-]CC#N | 155 | -14 |
| pyrrole | CS(=O)C1CC2C=CC1N2 | 96 | -32 |
| trimethylphosphine | CP(C)CC[CH-][S+](C)O | 259 | 17 |
| phosphine | C[S+](O)[CH-]CP | 136 | 7 |